Substituent effects on [R]C(=C)C1CC1, computed (electronic energies, gas phase; closed-shell steps only; lowest routes found)

R = methoxy: C=C(OC)C1CC1 → C=C(/C=C/C)OC

barrier, reaction energy (kcal/mol)
- H  61 ± 2  -11 ± 1
- trifluoromethyl  62 ± 2  -10 ± 1
- tert-butyl  64 ± 2  -9 ± 1
- acetoxy  64 ± 2  -10 ± 1
- methoxy  64 ± 2  -11 ± 1